Easiest reactions found, calculated (gas phase, electronic energies; relative to separate molecules; products apart, ions in contact; closed-shell steps only)

CC1=C(O)CCC(C)C1(C)C

| product | barrier (kJ/mol) | reaction energy (kJ/mol) |
|---|---|---|
| C[C@H]1C(=O)CC[C@@H](C)C1(C)C | 275 ± 2 | -23 ± 2 |
| CCC(C)C(C)(C)C(C)=C=O | 383 ± 2 | 74 ± 2 |

C=C[C@](C)(SS)[C@@H](N)CC

| product | barrier (kJ/mol) | reaction energy (kJ/mol) |
|---|---|---|
| C/C=C(\C)SS.C/C=C/N | 224 ± 3 | 76 ± 3 |
| CC[C@H](N)[C@]1(C)CCSS1 | 228 ± 9 | -70 ± 3 |

N/C=C(/Br)C(F)([SiH3])NCN

| product | barrier (kJ/mol) | reaction energy (kJ/mol) |
|---|---|---|
| F.N/C=C(Br)\C([SiH3])=N\CN | 158 ± 3 | 22 ± 3 |
| N=CN.NC/C(Br)=C(\F)[SiH3] | 254 ± 3 | 46 ± 3 |

CC(=O)[C@H]1O[C@@]1(F)CS

| product | barrier (kJ/mol) | reaction energy (kJ/mol) |
|---|---|---|
| C[C@]1(O)SC[C@]2(F)O[C@@H]21 | 162 ± 3 | -29 ± 3 |
| C/C(O)=C/O/C(F)=C/S | 196 ± 3 | 41 ± 3 |
| CC(=O)C(F)C(=O)CS | 262 ± 3 | -69 ± 3 |
| CC(=O)C1O/C1=C\S.F | 278 ± 3 | 102 ± 3 |
| CC(=O)C(O)/C(F)=C\S | 283 ± 3 | -32 ± 3 |
| C=C(O)[C@H]1O[C@@]1(F)CS | 288 ± 3 | 36 ± 3 |
| C/C(O)=C1\OC1(F)CS | 290 ± 3 | 92 ± 3 |

NCC(N)(C=O)NCl

| product | barrier (kJ/mol) | reaction energy (kJ/mol) |
|---|---|---|
| N=C(N)CN.O=CCl | 180 ± 2 | -87 ± 2 |
| N.NC/C(C=O)=N/Cl | 188 ± 2 | 56 ± 2 |
| N[C@]1(NCl)CN[C@H]1O | 193 ± 2 | 49 ± 2 |

C=C1COC1Cl.N=c1ccss1

| product | barrier (kJ/mol) | reaction energy (kJ/mol) |
|---|---|---|
| NC1(CC2=C(Cl)OC2)C=CSS1 | 164 ± 4 | -40 ± 4 |
| N=C1SSCC1CC1=C(Cl)OC1 | 175 ± 4 | -73 ± 4 |
| N=C1SSC[C@H]1CC1=CO[C@H]1Cl | 184 ± 4 | -64 ± 4 |
| C[C@]1(/N=c2\ccss2)CO[C@@H]1Cl | 210 ± 4 | -105 ± 4 |
| Cl[C@H]1OC[C@@]12CNC1=C[C@@H]2SS1 | 210 ± 4 | 113 ± 4 |
| Cl[C@H]1OC[C@]12CNC1=C[C@H]2SS1 | 213 ± 4 | 116 ± 4 |

CCC(F)/C(=N\Cl)OC=S

| product | barrier (kJ/mol) | reaction energy (kJ/mol) |
|---|---|---|
| CCC(F)C(=N)OC#[S+].[Cl-] | 239 ± 9 | 201 ± 9 |
| CC/C(F)=C1\OCSN1Cl | 260 ± 9 | 60 ± 3 |
| CCC1(F)SCO/C1=N/Cl | 261 ± 9 | -34 ± 3 |
| C/C=C/C(=N\Cl)OC=S.F | 262 ± 3 | 25 ± 3 |
| C=C.F/C=C(/NCl)OC=S | 282 ± 3 | 177 ± 3 |
| C[C@H]1[C@H](S)O/C(=N/Cl)[C@H]1F | 287 ± 3 | -54 ± 3 |

C=CC1CC1=O.O=C=C1OC1=S

| product | barrier (kJ/mol) | reaction energy (kJ/mol) |
|---|---|---|
| O=C=C1C(=O)SC[C@H]1[C@@H]1CC1=O | 83 ± 4 | -417 ± 4 |
| O=C=C1OC1SC/C=C1/CC1=O | 142 ± 4 | -52 ± 4 |

C=COC(C)OCCC

| product | barrier (kJ/mol) | reaction energy (kJ/mol) |
|---|---|---|
| C=COCCC.CC=O | 194 ± 2 | 46 ± 2 |
| C=CO.C=COCCC | 249 ± 2 | 84 ± 2 |
| C=CC.C=COC(C)O | 310 ± 2 | 63 ± 2 |
| CC=O.CCCCC=O | 332 ± 2 | -21 ± 2 |

Fc1cncs1.O=C1C/C1=C/Cl

| product | barrier (kJ/mol) | reaction energy (kJ/mol) |
|---|---|---|
| O=C1C[C@]12[C@H](Cl)[C@H]1N=C[C@]2(F)S1 | 93 ± 4 | -102 ± 4 |
| F[C@]12C=N[C@H](S1)[C@@]1(C/C1=C/Cl)O2 | 104 ± 4 | -42 ± 4 |
| F[C@]12OC3=C(C3)[C@@H](Cl)[C@H]1N=CS2 | 175 ± 4 | 4 ± 4 |
| O=C1C=C1C(Cl)N1C=C(F)SC1 | 198 ± 4 | -13 ± 4 |

C/C=C\C(=C=O)N(C)CNC

| product | barrier (kJ/mol) | reaction energy (kJ/mol) |
|---|---|---|
| C=C/C=C(/[C-]=O)[NH+](C)CNC | 223 ± 3 | 218 ± 3 |
| C=C[C@H]1C(=O)[C@@H]1N(C)CNC | 287 ± 3 | 83 ± 3 |

C=CN(C=O)SN

| product | barrier (kJ/mol) | reaction energy (kJ/mol) |
|---|---|---|
| C/C=N/C=O.N=S | 196 ± 2 | 172 ± 9 |
| C=C/N=C/[O-].[NH2+]=S | 222 ± 9 | 204 ± 9 |
| NS/N=C/CC=O | 236 ± 2 | 42 ± 2 |
| NSC/C=N/C=O | 257 ± 9 | 15 ± 2 |
| C=CN1SNC1O | 317 ± 2 | 140 ± 2 |
| C#C.NS/N=C\O | 359 ± 2 | 208 ± 2 |